Hydrogen transfer between molecules, calculated barrier and reaction energy (electronic energies, gas phase; relative to separate molecules; products in contact; from a machine-learned potential)

(barrier, reaction energy; kcal/mol)
BrC1NO1.COSC#CCl | BrC1[N-]O1.CO[S+]=C=CCl | 36.2 ± 2.1 | 28.7 ± 2.1
CC1(N)NP1.O=NC=C(S)S | CC1(N)N[P-]1.O/N=C/C(S)=[SH+] | 28.0 ± 0.8 | 8.1 ± 2.1
CC(=O)N=S.N=c1[c-][nH+]c(Br)no1 | CC(=O)N[S-].N=c1c#[n+]c(Br)no1 | 11.6 ± 2.2 | -16.7 ± 2.2
NPC(N)=O.O=C=C=C(S)S | NPC(=[NH2+])O.O=C=C=C([S-])S | 0.8 ± 0.8 | 0.5 ± 0.8